Calculated relative energies of isomers, kJ/mol (gas phase, no zero-point energy; best shapes found; ±2 kJ/mol)

C[Si]1(Br)CCCO1 < C[SiH](Br)CCC=O < Br[SiH]1CCCOC1 < C=CC[SiH](Br)CO < C=CCOC[SiH2]Br < Br[SiH]1[CH-]CC[OH+]C1
0, 157, 199, 241, 321, 520

C=C=C(C)C(=O)NC < C=C=C(C)C(=N)OC < CC#C/C(=N/C)OC < C=C=C=C(NC)OC
0, 77, 132, 183